Calculated relative energies of isomers, kJ/mol (gas phase, electronic energies; best shapes found; ±2 kJ/mol)

isomer,energy
NC1CC=CC(=O)C1,0
CC(=O)/C=C\CC=N,78
C/C=C\C(=O)CC=N,80
C=CCC(=O)CC=N,91
C=CCC(N)C=C=O,127
[NH3+]C1C=CC=C([O-])C1,159

---

isomer,energy
CCC(/C=N/C)=C(/C)CCO,0
CCC1=CN(C)C1(C)CCO,71
C/C=C\[CH-]/[N+](C)=C(\C)CCO,144